Computed reactions, easiest found (gas phase, no zero-point energy; reactants and products apart; from a machine-learned potential)

reactant: CC1=C(N=N)CC=NC1
product: C=C1CN=CC/C1=N/N
barrier: 45.9 ± 0.6 kcal/mol
reaction energy: +2.2 ± 0.6 kcal/mol

reactant: CC1=C(N=N)CC=NC1
product: CC12CN=CCC1=NN2
barrier: 53.0 ± 0.6 kcal/mol
reaction energy: +13.9 ± 0.6 kcal/mol

reactant: CC1=C(N=N)CC=NC1
product: CC1=CCC=NC1.N#N
barrier: 66.2 ± 0.6 kcal/mol
reaction energy: -47.9 ± 0.6 kcal/mol

reactant: CC1=C(N=N)CC=NC1
product: C1=NCC2CNN=C2C1
barrier: 70.0 ± 0.7 kcal/mol
reaction energy: -11.3 ± 0.6 kcal/mol

reactant: CC1=C(N=N)CC=NC1
product: CC12CN1CC=C2N=N
barrier: 77.2 ± 0.7 kcal/mol
reaction energy: +25.7 ± 0.6 kcal/mol

reactant: CC1=C(N=N)CC=NC1
product: CC1=CN=CC/C1=N\N
barrier: 93.8 ± 0.6 kcal/mol
reaction energy: -8.7 ± 0.6 kcal/mol


reactant: C=NPCC(C)=C(C)C
product: C=NP1CC1(C)C(C)C
barrier: 52.9 ± 2.1 kcal/mol
reaction energy: -4.3 ± 0.7 kcal/mol

reactant: C=NPCC(C)=C(C)C
product: C=[NH+][P-]CC(C)=C(C)C
barrier: 54.6 ± 0.6 kcal/mol
reaction energy: +14.9 ± 0.6 kcal/mol


reactant: CC1=C(C(C)Cl)CS1
product: C=C(C(C)=S)C(C)Cl
barrier: 29.4 ± 0.6 kcal/mol
reaction energy: -1.7 ± 0.6 kcal/mol

reactant: CC1=C(C(C)Cl)CS1
product: C=C1SC/C1=C/C.Cl
barrier: 36.3 ± 0.6 kcal/mol
reaction energy: +18.4 ± 0.6 kcal/mol

reactant: CC1=C(C(C)Cl)CS1
product: C=C=C(CS)C(C)Cl
barrier: 72.0 ± 2.1 kcal/mol
reaction energy: +15.9 ± 0.6 kcal/mol


reactant: C=CSB(C)C.CNC(O)C=S
product: C=CSB(C)S[C@H](C)[C@H](O)NC
barrier: 53.4 ± 0.8 kcal/mol
reaction energy: -39.4 ± 0.8 kcal/mol